Loss of bromide, calculated (gas phase, electronic energies; relative to separate molecules; products in contact; closed-shell steps only; machine-learned potential)

(barrier, reaction energy; kcal/mol)
- Cl[C@H]1NN[C@H]1Br → ClC1=[NH+]NC1.[Br-]: 66.3 ± 0.5, +21.1 ± 0.4
- C=C1C[C@](N)(O)[C@@H]1[C@](C)(F)Br → C=C(/C=C(/C)F)CC(=[NH2+])O.[Br-]: 35.5 ± 0.8, +24.4 ± 0.8
- C=CC(OC/C=C\Br)[N+](=O)[O-] → C=CC1OCC=CO[N+]1=O.[Br-]: 64.0 ± 0.8, +52.6 ± 2.2
- CCCBr.CSNC(O)O → CCC.CS[NH+]=C(O)O.[Br-]: 53.5 ± 0.7, -23.8 ± 0.7
- C[C@]1(Br)OC=C2C[C@@]21C → C=C1C=[O+]C(C)=C1C.[Br-]: 21.8 ± 0.7, -11.1 ± 3.2